Computed reactions and their energies (gas phase, electronic energies; reactants and products apart; from a machine-learned potential, ±0.8 kcal/mol)

C[CH:1]=[NH:2].C[S+]([CH2-:3])[CH3:4] → C[S+]([CH2:3][CH:1](C)[NH2:2])[CH2-:4] (addition): broken C4–H5; formed C1–C3, N2–H5; reaction energy -19 kcal/mol

---

C1S[P:3]2O[CH:4]12.C[S:1][C:2](=O)CCl → C[S:1][P:3]1O[CH:4]([C:2](=O)CCl)CS1 (two become one): broken S1–C2, P3–C4; formed S1–P3, C2–C4; reaction energy -41 kcal/mol

C1C2O[P:3]2[S:2]1.O=C(CCl)S[CH3:1] → O=C(CCl)S[CH2:1][P:3]1OC1C[SH:2] (two become one): broken C1–H4, S2–P3; formed C1–P3, H4–S2; reaction energy -3 kcal/mol

---

CC1=C(C)[C:1](C)(N[SH:2])[O:3]C1 → C/C(C[OH:3])=C(C)/[C:1](C)=[NH+]\[S-:2] (rearrangement): broken C1–O3, S2–H4; formed O3–H4; reaction energy 14 kcal/mol

CC1=C(C)[CH2:3]O[C:1]1(NS)[CH3:2] → Cc1c(C)[cH:3]o[c:1]1NS.[CH4:2] (loss of methane): broken C1–C2, C3–H4; formed C2–H4; reaction energy 12 kcal/mol

CC1=C(C)[C:1](NS)([CH3:2])[O:3]C1 → C/C(C[OH:3])=C(\C)[C:1](NS)=[CH2:2] (rearrangement): broken C1–O3, C2–H4; formed O3–H4; reaction energy 21 kcal/mol

---

C/[N:1]=C(/NS)[CH3:2].C[C:4](SO)=[CH2:3] → C[N:1](C(NS)=[CH2:2])[CH2:3][CH:4](C)SO (addition): broken C2–H5; formed N1–C3, H5–C4; reaction energy -8 kcal/mol

C/[N:1]=C(/NS)[CH3:2].C[C:4](SO)=[CH2:3] → C[N:1](C(NS)=[CH2:2])[C:4](C)(SO)[CH3:3] (addition): broken C2–H5; formed N1–C4, H5–C3; reaction energy -7 kcal/mol

C/N=C(\C)[NH:1]S.C[C:3](SO)=[CH2:2] → C/N=C(\C)[N:1](S)[C:3](C)(SO)[CH3:2] (addition): broken N1–H4; formed N1–C3, H4–C2; reaction energy -19 kcal/mol